Easiest reactions found, calculated (gas phase, no zero-point energy; products apart; closed-shell steps only)

CC1=NOCCC1F

| product | barrier (kcal/mol) | reaction energy (kcal/mol) | kind |
|---|---|---|---|
| CC(=N)C(F)CC=O | 53.2 ± 2.1 | -27.1 ± 0.6 |  |
| CC1=NOCC=C1.F | 60.6 ± 0.6 | 11.4 ± 0.6 | loss of hydrogen fluoride |
| C/C(=C\F)N=O.C=C | 65.7 ± 0.6 | 48.3 ± 0.6 | retro-[4+2] cycloaddition |
| C=CC(F)/C(C)=N\O | 83.3 ± 0.6 | 9.4 ± 0.6 |  |
| C=C[C@H](F)[C@@H](C)N=O | 84.8 ± 0.7 | 28.3 ± 0.6 |  |
| C=C[C@H](F)[C@H](C)N=O | 89.5 ± 0.6 | 26.9 ± 0.6 |  |